Easiest reactions found, calculated (gas phase, electronic energies; reactants and products apart; from a machine-learned potential)

# B1NO1.C=C(O)C(=S)Cl
- [O-]B[NH+]1CC1(O)C(=S)Cl: activation energy 55 ± 3 kJ/mol, ΔE = -171 ± 3 kJ/mol
- C/C(O)=C(/Cl)SB1NO1: activation energy 62 ± 3 kJ/mol, ΔE = -170 ± 3 kJ/mol  (addition)
- O/C(CB1NO1)=C(/S)Cl: activation energy 96 ± 3 kJ/mol, ΔE = -118 ± 3 kJ/mol  (addition)
- OC1=C(Cl)SNBOC1: activation energy 119 ± 9 kJ/mol, ΔE = -343 ± 3 kJ/mol
- C=C(O)C(Cl)SB1NO1: activation energy 140 ± 3 kJ/mol, ΔE = -143 ± 3 kJ/mol  (addition)

* * *

# O=CCC1C=C1
- C=COC1C=C1: activation energy 184 ± 1 kJ/mol, ΔE = 59 ± 1 kJ/mol  ([3,3] sigmatropic shift)
- C1[C@H]2[C@H]3O[C@@H]1[C@@H]23: activation energy 204 ± 8 kJ/mol, ΔE = 38 ± 1 kJ/mol
- C1=C[C@H]2C[C@H]2O1: activation energy 256 ± 1 kJ/mol, ΔE = -112 ± 1 kJ/mol
- O/C=C/C1C=C1: activation energy 289 ± 1 kJ/mol, ΔE = 29 ± 1 kJ/mol  ([1,3] hydrogen shift)
- C=C/C=C\C=O: activation energy 322 ± 1 kJ/mol, ΔE = -157 ± 1 kJ/mol

* * *

# N#CC1(CS)[SiH2]CCC=C1Br
- C=S.N#CC1=C(Br)CCC[SiH2]1: activation energy 159 ± 3 kJ/mol, ΔE = 89 ± 3 kJ/mol
- C=S.N=C=C1[SiH2]CCC=C1Br: activation energy 202 ± 3 kJ/mol, ΔE = 178 ± 3 kJ/mol
- N=C1SCC12[SiH2]CCC=C2Br: activation energy 250 ± 3 kJ/mol, ΔE = 19 ± 3 kJ/mol
- N=C1[C@@]2(Br)C=CC[SiH2][C@@]12CS: activation energy 266 ± 3 kJ/mol, ΔE = 135 ± 3 kJ/mol

* * *

# CC1=C(CN=O)CO1
- C=C(CN=O)C(C)=O: activation energy 118 ± 2 kJ/mol, ΔE = -106 ± 2 kJ/mol  (ring opening)
- CC1=C(/C=[NH+]\[O-])CO1: activation energy 171 ± 2 kJ/mol, ΔE = -55 ± 2 kJ/mol  ([1,2] hydrogen shift)
- CC12OC=C1CN2O: activation energy 186 ± 2 kJ/mol, ΔE = 118 ± 2 kJ/mol
- C[C@]12OC[C@H]1C=NO2: activation energy 217 ± 2 kJ/mol, ΔE = -152 ± 2 kJ/mol
- C=C=C(CO)CN=O: activation energy 348 ± 3 kJ/mol, ΔE = 19 ± 2 kJ/mol